Lowest calculated barriers found (gas phase, electronic energies; products in contact; machine-learned potential)

product, reaction energy, barrier (kcal/mol)

Start: [O-]NCO
[O-]CNO	-5 ± 1	1 ± 1
OC[N-]O	13 ± 1	37 ± 1
N=C[O-].O	-69 ± 1	45 ± 1

---

Start: CN(C)CN[O-]
CN(C)C=N.[OH-]	-44 ± 1	31 ± 1
CN(C)C[N-]O	5 ± 1	35 ± 1

---

Start: CS(=O)CN[O-]
C=S([O-])CNO	4 ± 1	7 ± 1
C1NO1.CS[O-]	2 ± 1	25 ± 1
C/S([O-])=C\NO	11 ± 1	28 ± 1
C/S([O-])=C/NO	2 ± 1	29 ± 1
CSO.O.[C-]#N	-72 ± 1	30 ± 1
C=NO.CS[O-]	-8 ± 1	31 ± 1
CONCS[O-]	-8 ± 1	41 ± 1

---

Start: [O-]NCc1ccccc1
ONCc1[c-]cccc1	9 ± 1	11 ± 1
N=Cc1ccccc1.[OH-]	-40 ± 1	25 ± 1
O[N-]Cc1ccccc1	10 ± 1	35 ± 1
C=N.[O-]c1ccccc1	-50 ± 1	43 ± 1
ONCc1c[c-]ccc1	21 ± 1	66 ± 1

---

Start: C=CCCN[O-]
[CH2-]/C=C/CNO	0 ± 1	8 ± 1
[CH-]=CCCNO	11 ± 1	12 ± 1
C=[C-]CCNO	12 ± 1	13 ± 1
[CH-]1CCNOC1	17 ± 1	18 ± 1
C[CH-]CCN=O	19 ± 2	24 ± 1
C=CCC=N.[OH-]	-38 ± 1	33 ± 1
C=CCC[N-]O	12 ± 1	36 ± 1